Calculated reactions, lowest barriers found (gas phase, electronic energies; reactants and products apart; closed-shell steps only; machine-learned potential)

**C=CSCCC.O=C1PCC1Cl**

| product | barrier (kcal/mol) | reaction energy (kcal/mol) | kind |
|---|---|---|---|
| CCCS[C@H](C)OC1=PC[C@H]1Cl | 21.4 ± 0.8 | -16.7 ± 0.8 | addition |
| CCCSCCP1CC(Cl)C1=O | 37.6 ± 0.8 | -27.0 ± 0.8 | addition |
| C=CSCC(C)C(=O)PCCCl | 78.0 ± 0.8 | -23.3 ± 0.8 |  |

---

**C/N=C/OP.C=C1CC2ON12**

| product | barrier (kcal/mol) | reaction energy (kcal/mol) | kind |
|---|---|---|---|
| CN1CC2=N[C@H](C2)O[C@@H]1OP | 21.0 ± 0.8 | -36.9 ± 0.8 |  |
| C=N[C@H](C[C@@H]1C[C@@H]2ON12)OP | 37.4 ± 0.8 | -19.0 ± 0.8 | addition |
| C=N[C@H](OP)[C@@]1(C)C[C@H]2ON21 | 39.0 ± 0.8 | -21.4 ± 0.8 | addition |

---

**CCN1CC1(C)SN**

| product | barrier (kcal/mol) | reaction energy (kcal/mol) | kind |
|---|---|---|---|
| C/C=N/CC(C)SN | 58.4 ± 2.1 | -16.7 ± 0.6 |  |
| C/C=N/C(C)(C)SN | 67.1 ± 2.1 | -19.1 ± 0.6 |  |
| C=C(CNCC)SN | 67.5 ± 0.6 | -7.9 ± 0.6 |  |
| C=C1CN1CC.NS | 68.8 ± 0.6 | +35.8 ± 0.6 |  |

---

**CC1CC(=O)/C1=C\Cl**

| product | barrier (kcal/mol) | reaction energy (kcal/mol) | kind |
|---|---|---|---|
| C=CC.O=C=C=CCl | 58.5 ± 0.6 | +39.3 ± 0.6 | retro-[2+2] cycloaddition |
| CC1C=C(O)/C1=C\Cl | 82.5 ± 0.6 | +10.4 ± 0.6 |  |

---

**CN1CCSCC(C)(F)C1**

| product | barrier (kcal/mol) | reaction energy (kcal/mol) | kind |
|---|---|---|---|
| CC1=CN(C)CCSC1.F | 55.3 ± 0.7 | +13.7 ± 0.7 | loss of hydrogen fluoride |
| C=C1CSCCN(C)C1.F | 57.6 ± 0.7 | +21.1 ± 0.7 | loss of hydrogen fluoride |

---

**COC(=O)ONN**

| product | barrier (kcal/mol) | reaction energy (kcal/mol) | kind |
|---|---|---|---|
| COC(=O)O.N=N | 6.7 ± 0.5 | -14.4 ± 0.5 |  |
| COC(N)=O.N=O | 54.1 ± 0.5 | +8.0 ± 2.1 |  |

---

**CC1(C=O)C=C(CC=O)C1**

| product | barrier (kcal/mol) | reaction energy (kcal/mol) | kind |
|---|---|---|---|
| C=C(/C=C(/C)C=O)CC=O | 26.5 ± 0.4 | -8.0 ± 0.4 | ring opening |

---

**S=C1C[BH-]1C1C=[NH+]C12CN2**

| product | barrier (kcal/mol) | reaction energy (kcal/mol) | kind |
|---|---|---|---|
| N=CC(BCC=S)C1=NC1 | 32.1 ± 0.7 | -31.6 ± 0.7 |  |